Calculated reactions, lowest barriers found (gas phase, electronic energies; reactants and products apart; machine-learned potential)

CN(O)C1=C[C]SC1O
- CN(O)/C(C=C=S)=C\O: barrier 15.9 ± 0.6 kcal/mol, ΔE -18.7 ± 0.6 kcal/mol
- CN(O)/C(C=C=S)=C/O: barrier 25.9 ± 0.6 kcal/mol, ΔE -15.7 ± 0.6 kcal/mol
- CN(O)C1=C=CSC1O: barrier 66.9 ± 0.7 kcal/mol, ΔE -2.1 ± 0.7 kcal/mol
CCC(=C=O)C(C)P
- CC[C@@]1(C=O)P[C@@H]1C: barrier 38.1 ± 0.6 kcal/mol, ΔE -7.5 ± 0.6 kcal/mol
- C/C=C(/CC)C(=O)P: barrier 38.3 ± 0.6 kcal/mol, ΔE -4.1 ± 0.6 kcal/mol
- CC[C@@H]1C(=O)P[C@H]1C: barrier 49.1 ± 0.6 kcal/mol, ΔE -11.2 ± 0.6 kcal/mol
- CC=P.CCC#CO: barrier 61.8 ± 0.6 kcal/mol, ΔE 51.9 ± 0.6 kcal/mol
- C=C.CC(P)C#CO: barrier 72.0 ± 0.6 kcal/mol, ΔE 56.3 ± 0.6 kcal/mol
[SiH3]C1(Cl)N2CN21
- [SiH3]/C(Cl)=[N+]1/C[N-]1: barrier 29.7 ± 0.6 kcal/mol, ΔE 7.8 ± 0.4 kcal/mol
- ClC12NCN1[SiH2]2: barrier 56.3 ± 0.5 kcal/mol, ΔE -23.0 ± 0.4 kcal/mol
C=C(Br)[C@@](C)(OC)S[C@H](C)O
- CC(O)=S.CO/C(C)=C(\C)Br: barrier 40.2 ± 0.8 kcal/mol, ΔE 3.1 ± 0.8 kcal/mol
- C=C(Br)C(C)(S)OC.CC=O: barrier 51.5 ± 0.8 kcal/mol, ΔE 15.4 ± 0.8 kcal/mol
- CO[C@@]1(C)S[C@H](C)O[C@]1(C)Br: barrier 59.5 ± 0.8 kcal/mol, ΔE -17.2 ± 0.8 kcal/mol
- C=C(Br)C(=C)OC.CC(O)S: barrier 63.0 ± 0.8 kcal/mol, ΔE 19.0 ± 0.8 kcal/mol
- CO[C@@]1(C)S[C@H](C)OC[C@H]1Br: barrier 65.0 ± 0.8 kcal/mol, ΔE -16.2 ± 0.8 kcal/mol
- CO[C@@]1(C)S[C@H](C)O[C@@]1(C)Br: barrier 69.7 ± 0.8 kcal/mol, ΔE -16.1 ± 0.8 kcal/mol
C#CC#CC1(S)CCO1
- C#CC#CC(=S)CCO: barrier 34.0 ± 0.6 kcal/mol, ΔE -13.4 ± 0.6 kcal/mol
- C#CC#CC(=O)S.C=C: barrier 64.8 ± 0.6 kcal/mol, ΔE 0.3 ± 0.6 kcal/mol
- SC1=C=C=C=COCC1: barrier 71.2 ± 0.7 kcal/mol, ΔE 16.5 ± 0.6 kcal/mol
- C#CC#CC(=S)OCC: barrier 72.5 ± 0.6 kcal/mol, ΔE -18.3 ± 0.6 kcal/mol
NC1=C(CCl)NO1.SC1CC=CO1
- N[C@@]1([C@@H]2C=C[C@@H](S)O2)ON[C@H]1CCl: barrier 37.5 ± 0.9 kcal/mol, ΔE -29.4 ± 0.9 kcal/mol